Isomers by computed energy, kcal/mol (gas phase, no zero-point energy; best shapes found)

| isomer | energy |
|---|---|
| C=CC1/C(=C\C=O)C1(C)C | 0.0 |
| C[C@@]12CCC[C@@H]1O[C@@H]1C=C12 | 16.1 ± 0.5 |
| CC1(C)C2=C3CC[C@@H]1O[C@H]32 | 23.1 ± 0.5 |
| C=CC1OC=C=CC1(C)C | 25.9 ± 0.5 |
| C=C[C@@H]1O[C@@H]2C=C2C1(C)C | 34.8 ± 0.5 |
| C=C=COC1CC1=C(C)C | 36.7 ± 0.5 |
| C=CC(OC1C=C1)C(=C)C | 38.5 ± 0.5 |

| isomer | energy |
|---|---|
| NC(=O)CC(=O)C(O)OC(F)(F)F | 0.0 |
| NC(=O)/C=C(/O)C(O)OC(F)(F)F | 6.2 ± 0.9 |
| N=C(O)CC(=O)C(O)OC(F)(F)F | 13.0 ± 0.9 |

| isomer | energy |
|---|---|
| COC(=O)C(O)C(=O)CN | 0.0 |
| COC(=O)/C(O)=C(\O)CN | 0.5 ± 0.7 |
| CO[C@@]1(O)NCC(=O)[C@H]1O | 8.4 ± 0.7 |
| COC(=O)C(O)/C(O)=C\N | 8.8 ± 0.7 |

| isomer | energy |
|---|---|
| CC1(C(=O)Br)COC(=O)C1 | 0.0 |
| CC1(C(=O)Br)COCC1=O | 21.0 ± 0.7 |
| C[C@@]1(C(=O)Br)CO[C@@H]2O[C@@H]21 | 38.7 ± 0.7 |
| C[C@@]1(C(=O)Br)CO[C@@H]1C=O | 44.4 ± 0.7 |

| isomer | energy |
|---|---|
| C/C=C/N=C=C(C)C#N | 0.0 |
| CC1C=NC#CC(=N)C1 | 34.0 ± 0.6 |
| C/C=C/N=C=C1CC1=N | 45.3 ± 0.6 |

| isomer | energy |
|---|---|
| CC1=NC=CCS1 | 0.0 |
| CC1N=CC=CS1 | 3.4 ± 0.5 |
| C[C@@]12N=CC[C@@H]1S2 | 3.5 ± 0.5 |
| C=C1N=CCCS1 | 6.6 ± 0.5 |
| C=C1NC=CCS1 | 8.4 ± 0.5 |
| C=C/C=N\C(C)=S | 16.3 ± 0.5 |
| C1=CN2CC2SC1 | 30.9 ± 0.5 |

| isomer | energy |
|---|---|
| OCC1(O)CCCO1 | 0.0 |
| O=C(CO)CCCO | 4.9 ± 0.3 |
| O/C=C(/O)CCCO | 18.0 ± 0.3 |

| isomer | energy |
|---|---|
| N=CCC(O)(CF)OCl | 0.0 |
| FC1(OCl)CCCNO1 | 15.5 ± 0.6 |
| FCC1(OCl)CCNO1 | 25.7 ± 0.6 |
| ONC/C=C(/CF)OCl | 45.9 ± 0.6 |

| isomer | energy |
|---|---|
| N/C(=N/O)C1CCOC1 | 0.0 |
| N=C(NO)C1CCOC1 | 5.8 ± 0.6 |
| N/C(NO)=C1\CCOC1 | 16.6 ± 0.6 |

| isomer | energy |
|---|---|
| C=CC(=C)C(C)C(=O)F | 0.0 |
| CC(C(=O)F)C1=CCC1 | 7.8 ± 0.6 |
| C=CC(=C)/C(C)=C(/O)F | 22.1 ± 0.6 |
| C=C=CCO/C(F)=C/C | 46.7 ± 0.6 |
| C[C@@H]1C2=CC[C@]1(F)OC2 | 58.7 ± 0.6 |
| C[C@@H]1C2=CCO[C@]1(F)C2 | 70.9 ± 0.6 |
| C[C@@H]1C2=CCO[C@@]1(F)C2 | 71.9 ± 0.6 |